Easiest computed reactions found for N#CC1CN1, by partner (gas phase, no zero-point energy; relative to separate molecules; machine-learned potential, ±0.6 kcal/mol)

- formonitrile oxide → c1noc(C2CN2)n1 (barrier 11.5 kcal/mol, reaction energy -56.2 kcal/mol)
- vinyl alcohol → N=C(CC=O)C1CN1 (barrier 24.4 kcal/mol, reaction energy -18.4 kcal/mol)
- isoprene → CC1=CCC(C2CN2)=NC1 (barrier 29.3 kcal/mol, reaction energy -28.0 kcal/mol)
- hydrogen fluoride → N=C(F)C1CN1 (barrier 43.1 kcal/mol, reaction energy -7.0 kcal/mol)
- hydroxyborane → BOC(=N)C1CN1 (barrier 52.8 kcal/mol, reaction energy -6.3 kcal/mol)